Easiest calculated reactions found for C=C/C=C/C1CC1, by partner (gas phase, no zero-point energy; relative to separate molecules)

barrier and reaction energy in kcal/mol
hydrogen chloride → C/C=C\C(Cl)C1CC1   25.4 ± 0.6   -14.6 ± 0.6
nitric acid → C/C=C\C(O[N+](=O)[O-])C1CC1   30.2 ± 0.8   -13.9 ± 0.8
water → C/C=C\C(O)C1CC1   54.0 ± 0.3   -8.0 ± 0.3
aniline → N[C@]12C=C[C@H](C=C1)C[C@@H]2/C=C/C1CC1   35.3 ± 1.0   +9.2 ± 1.0
phosphaethene → C1=CC(C2CC2)PCC1   11.4 ± 0.6   -43.5 ± 0.6